Partners for O=C(O)CF: lowest calculated barriers found (gas phase, electronic energies; relative to separate molecules; machine-learned potential, ±0.5 kcal/mol)

| partner | products | barrier (kcal/mol) | reaction energy (kcal/mol) |
|---|---|---|---|
| methyl vinyl ether | COC(C)OC(=O)CF | 22.4 | -19.7 |
| hydrogen cyanide | N=COC(=O)CF | 22.8 | -3.5 |
| methylamine | CNC(O)(O)CF | 29.9 | -3.3 |
| cyclopentadiene | O[C@]1(CF)O[C@H]2C=C[C@@H]1C2 | 30.1 | 2.8 |
| ammonia | NC(O)(O)CF | 35.1 | -1.0 |
| water | OC(O)(O)CF | 40.4 | -1.0 |